Calculated reactions (electronic energies, gas phase; relative to separate molecules; ±0.8 kcal/mol)

C[NH:3]/N=[C:4](/C)F.[SiH3]/[CH:1]=[CH:2]/CS>>C/[N:3]=N\[C@@:4](C)(F)[C@@H:2](CS)[CH2:1][SiH3]
broken N3-H5; formed C1-H5, C2-C4
barrier 45 kcal/mol   ΔE -6 kcal/mol

C/C(F)=N/[NH:3]C.[SiH3]/[CH:1]=[CH:2]/CS>>C/C(F)=N/[N:3](C)[CH:2](CS)[CH2:1][SiH3]
broken N3-H4; formed C1-H4, C2-N3
barrier 46 kcal/mol   ΔE -16 kcal/mol

C/C(F)=N/[NH:3]C.[SiH3]/[CH:1]=[CH:2]/CS>>C/C(F)=N/[N:3](C)[CH:1]([SiH3])[CH2:2]CS
broken N3-H4; formed C1-N3, C2-H4
barrier 80 kcal/mol   ΔE -14 kcal/mol